Computed reactions, easiest found (gas phase, no zero-point energy; reactants and products apart; closed-shell steps only)

Reactions of C=CSC1(O)CC1=S
- C=CSC(=O)C(=C)S: barrier 12.3 ± 0.6 kcal/mol; ΔE -37.4 ± 0.6 kcal/mol
- C=CSC1(O)SC1=C: barrier 20.7 ± 0.6 kcal/mol; ΔE -10.3 ± 0.6 kcal/mol  ([1,3] shift of a group)
- O[C-]1CC(=S)CC=[S+]1: barrier 31.2 ± 2.1 kcal/mol; ΔE -5.0 ± 0.7 kcal/mol  ([1,4] shift of a group)
- OC1=C(SCC=S)C1: barrier 31.4 ± 0.6 kcal/mol; ΔE 10.3 ± 0.6 kcal/mol  ([3,3] sigmatropic shift)
- CC=S.O=C1CC1=S: barrier 39.5 ± 0.6 kcal/mol; ΔE 25.8 ± 0.6 kcal/mol
- OC12C=C1SCCS2: barrier 46.4 ± 0.7 kcal/mol; ΔE -4.8 ± 0.6 kcal/mol
- C=C=S.OC1=C(S)C1: barrier 54.1 ± 0.6 kcal/mol; ΔE 37.4 ± 0.6 kcal/mol
Reactions of CNOCC/C(N)=N/C=O
- CNOCCC(=N)/N=C\O: barrier 11.5 ± 0.7 kcal/mol; ΔE 8.9 ± 0.7 kcal/mol  ([1,5] hydrogen shift)
- C=N.N/C(CCO)=N\C=O: barrier 61.8 ± 0.7 kcal/mol; ΔE -18.6 ± 0.7 kcal/mol
Reactions of [BH3-]/[O+]=C(\C)OC(=O)CC(C)C
- BOC(C)OC(=O)CC(C)C: barrier 15.3 ± 0.8 kcal/mol; ΔE -34.6 ± 0.8 kcal/mol  ([1,3] hydrogen shift)
Reactions of FC1(Cl)CCCNC1
- Cl.FC1=CCCNC1: barrier 60.3 ± 0.6 kcal/mol; ΔE 23.1 ± 0.6 kcal/mol  (loss of hydrogen chloride)
- Cl.FC1=CNCCC1: barrier 62.9 ± 0.6 kcal/mol; ΔE 20.6 ± 0.6 kcal/mol  (loss of hydrogen chloride)
- F[C@@H]1CCCN[C@@H]1Cl: barrier 66.6 ± 0.6 kcal/mol; ΔE -1.1 ± 0.6 kcal/mol
- ClC1=CCCNC1.F: barrier 69.0 ± 0.6 kcal/mol; ΔE 17.4 ± 0.6 kcal/mol  (loss of hydrogen fluoride)
- ClC1=CNCCC1.F: barrier 69.7 ± 0.6 kcal/mol; ΔE 13.4 ± 0.6 kcal/mol  (loss of hydrogen fluoride)
- [CH2-][NH+]1CCCC1(F)Cl: barrier 89.0 ± 2.1 kcal/mol; ΔE 74.3 ± 0.6 kcal/mol  ([1,2] shift of a group)
- C=NCCCC(F)Cl: barrier 91.9 ± 0.6 kcal/mol; ΔE 20.8 ± 0.6 kcal/mol
- C=NCC(F)(Cl)CC: barrier 111.7 ± 0.6 kcal/mol; ΔE 17.1 ± 0.6 kcal/mol
Reactions of CCP(S)CC.CN1OC1C=N
- CC[PH](S)(CC)O/C(C=N)=N\C: barrier 37.5 ± 2.2 kcal/mol; ΔE -41.2 ± 0.8 kcal/mol
Reactions of CC[Si](C)(S)Br.CN(C)CC=O
- CC[Si@@](C)(Br)O[C@H](S)CN(C)C: barrier 30.0 ± 0.8 kcal/mol; ΔE -22.5 ± 0.8 kcal/mol
- CCC(=O)CN(C)C.C[SiH](S)Br: barrier 75.8 ± 0.8 kcal/mol; ΔE 3.3 ± 0.8 kcal/mol
- CN(C)C.C[Si](S)(Br)CCC=O: barrier 88.9 ± 0.8 kcal/mol; ΔE -1.1 ± 0.8 kcal/mol
Reactions of CCCC(CN)COCCl
- C=C(CCC)COCCl.N: barrier 70.2 ± 0.7 kcal/mol; ΔE 11.9 ± 0.7 kcal/mol  (loss of ammonia)
- CCCC(C)CN.O=CCl: barrier 84.6 ± 0.7 kcal/mol; ΔE 0.9 ± 0.7 kcal/mol
- CCCC(C=O)CN.CCl: barrier 92.1 ± 2.1 kcal/mol; ΔE 4.6 ± 0.7 kcal/mol  (loss of chloromethane)
- C=N.CCCCCOCCl: barrier 105.2 ± 0.7 kcal/mol; ΔE 21.1 ± 0.7 kcal/mol
Reactions of C=CNOC(=N)NC
- C=C[N-]O/C(N)=[NH+]/C: barrier 20.8 ± 0.6 kcal/mol; ΔE 18.2 ± 0.6 kcal/mol  ([1,4] hydrogen shift)
- CNC(=O)NCC=N: barrier 25.4 ± 0.6 kcal/mol; ΔE -57.6 ± 0.6 kcal/mol  ([3,3] sigmatropic shift)
- CNC(=O)NC1CN1: barrier 41.6 ± 0.6 kcal/mol; ΔE -39.1 ± 0.6 kcal/mol
- C=C=N.CNC(N)=O: barrier 43.4 ± 0.6 kcal/mol; ΔE -33.0 ± 0.6 kcal/mol
- CNC(=N)OC1CN1: barrier 52.4 ± 2.1 kcal/mol; ΔE -20.4 ± 0.6 kcal/mol
Reactions of C=NN1C=C(F)OC(ON)S1
- C#N.NO[C@@H]1O[C@@H](F)C=NS1: barrier 38.2 ± 0.8 kcal/mol; ΔE -18.8 ± 0.8 kcal/mol  (loss of hydrogen cyanide)
- C#N.NO[C@@H]1O[C@H](F)C=NS1: barrier 39.2 ± 0.8 kcal/mol; ΔE -21.0 ± 0.8 kcal/mol  (loss of hydrogen cyanide)
- C=NN(/C=C(/F)OC=O)SN: barrier 39.7 ± 2.1 kcal/mol; ΔE -38.1 ± 0.8 kcal/mol
- FC1=CN2NCNOC(O1)S2: barrier 58.0 ± 0.8 kcal/mol; ΔE -4.7 ± 0.8 kcal/mol
- C/N=N/C=C(/F)OC(=S)ON: barrier 62.1 ± 0.9 kcal/mol; ΔE -8.6 ± 0.8 kcal/mol
- C=NN1C[C@@]2(F)NO[C@H](O2)S1: barrier 68.8 ± 0.9 kcal/mol; ΔE -16.9 ± 0.8 kcal/mol
Reactions of C=C/C=[NH+]\C(C)=O
- CC1=[NH+]C=CCO1: barrier 13.7 ± 0.5 kcal/mol; ΔE -11.9 ± 0.5 kcal/mol  (ring closure (ring of 6))
- C=C=C/[NH+]=C(/C)O: barrier 34.4 ± 0.5 kcal/mol; ΔE 12.3 ± 0.5 kcal/mol  ([1,5] hydrogen shift)
- C=CC1[NH+]=C(C)O1: barrier 34.6 ± 0.5 kcal/mol; ΔE 14.5 ± 0.5 kcal/mol  (ring closure (ring of 4))
Reactions of CC(=O)C1=C(C#N)CN1O
- C=C(C#N)/C(=N/O)C(C)=O: barrier 20.8 ± 0.7 kcal/mol; ΔE -18.1 ± 0.7 kcal/mol  (ring opening)
- CC(=O)C1=NCC1(O)C#N: barrier 51.2 ± 2.1 kcal/mol; ΔE -32.8 ± 0.7 kcal/mol  ([1,3] shift of a group)
- CC(O)=C=C(C#N)CN=O: barrier 53.4 ± 0.8 kcal/mol; ΔE 20.8 ± 0.7 kcal/mol
Reactions of NC[C@@]12OC[C@@H]1CCC2(Cl)Cl
- Cl.NC[C@@]12OC[C@@H]1CC=C2Cl: barrier 55.6 ± 0.8 kcal/mol; ΔE 17.7 ± 0.8 kcal/mol  (loss of hydrogen chloride)
- C=CCCC(Cl)(Cl)C(=O)CN: barrier 60.9 ± 0.8 kcal/mol; ΔE 3.5 ± 0.8 kcal/mol
- C=O.NCC1=CCCC1(Cl)Cl: barrier 67.5 ± 0.8 kcal/mol; ΔE 14.9 ± 0.8 kcal/mol  (retro-[2+2] cycloaddition)
- NC[C@@]1(Cl)C(Cl)=CC[C@H]1CO: barrier 68.2 ± 0.8 kcal/mol; ΔE -8.6 ± 0.8 kcal/mol
- N/C=C1\C(CO)CCC1(Cl)Cl: barrier 75.5 ± 0.8 kcal/mol; ΔE -9.0 ± 0.8 kcal/mol
- C=N.ClC1(Cl)CC[C@H]2CO[C@H]21: barrier 108.6 ± 0.8 kcal/mol; ΔE 27.4 ± 0.8 kcal/mol